Computed reactions, easiest found (gas phase, electronic energies; relative to the pair in contact; products in contact; closed-shell steps only; machine-learned potential)

Start: CS.[S-]COc1ccccc1

| product | barrier (kcal/mol) | reaction energy (kcal/mol) |
|---|---|---|
| CSCOc1ccccc1.[SH-] | 65.0 ± 0.8 | +8.6 ± 0.8 |

---

Start: C=C[O-].Nc1ccc(C=O)cc1

| product | barrier (kcal/mol) | reaction energy (kcal/mol) |
|---|---|---|
| C=CO.N=C1C=CC(=C[O-])C=C1 | 1.0 ± 0.8 | -0.7 ± 0.8 |
| C=COC1(N)C=CC(=C[O-])C=C1 | 23.6 ± 0.8 | +22.1 ± 0.8 |

---

Start: C=O.[C-]#N

| product | barrier (kcal/mol) | reaction energy (kcal/mol) |
|---|---|---|
| N#CC[O-] | 4.6 ± 0.3 | -0.9 ± 0.3 |
| [C-]1=NCO1 | 49.4 ± 0.4 | +43.2 ± 0.3 |
| [CH-]=NC=O | 55.8 ± 0.4 | +29.3 ± 0.3 |
| [CH2-]OC#N | 65.0 ± 0.3 | +39.9 ± 0.3 |
| N=C=C[O-] | 73.7 ± 0.4 | +23.4 ± 0.3 |

---

Start: NCc1ccco1.[Cl-]

| product | barrier (kcal/mol) | reaction energy (kcal/mol) |
|---|---|---|
| NC/C([O-])=C/C=C/Cl | 46.6 ± 0.6 | +22.6 ± 0.6 |
| N/C=C\C=C/C=O.[Cl-] | 60.1 ± 0.6 | +10.2 ± 0.7 |
| C=C=CC(=O)CN.[Cl-] | 63.6 ± 0.6 | +24.9 ± 0.6 |